Easiest reactions found, calculated (electronic energies, gas phase; reactants and products apart; closed-shell steps only; machine-learned potential)

Reactant: COC#CN1SNCC=C1C
Product: COC=C=N/C(C)=C\CN=S
Barrier: 158 ± 3 kJ/mol
Reaction energy: 43 ± 9 kJ/mol

Reactant: COC#CN1SNCC=C1C
Product: COC1=C2N3SNC[C@H]1[C@@]23C
Barrier: 206 ± 3 kJ/mol
Reaction energy: 108 ± 3 kJ/mol

Reactant: COC#CN1SNCC=C1C
Product: COC1[C]N2SNCC=C2C1
Barrier: 209 ± 3 kJ/mol
Reaction energy: -44 ± 3 kJ/mol

Reactant: COC#CN1SNCC=C1C
Product: COC#C/N=C(\C)CCN=S
Barrier: 226 ± 3 kJ/mol
Reaction energy: 68 ± 9 kJ/mol

Reactant: COC#CN1SNCC=C1C
Product: COC#CN(S)/C(C)=C\C=N
Barrier: 279 ± 9 kJ/mol
Reaction energy: 45 ± 3 kJ/mol

Reactant: C=CC(=C)C.O=C[SiH3]
Product: C=CC(=C)CC(O)[SiH3]
Barrier: 88 ± 2 kJ/mol
Reaction energy: -70 ± 2 kJ/mol

Reactant: C=CC(=C)C.O=C[SiH3]
Product: CC1=CCC([SiH3])OC1
Barrier: 91 ± 2 kJ/mol
Reaction energy: -126 ± 2 kJ/mol

Reactant: C=CC(=C)C.O=C[SiH3]
Product: C/C=C(/C)C[SiH2]C=O
Barrier: 122 ± 2 kJ/mol
Reaction energy: -130 ± 2 kJ/mol

Reactant: C=CC(=C)C.O=C[SiH3]
Product: CC(C)=CC[SiH2]C=O
Barrier: 127 ± 2 kJ/mol
Reaction energy: -132 ± 2 kJ/mol

Reactant: C=CC(=C)C.O=C[SiH3]
Product: C=CC(=C)COC[SiH3]
Barrier: 163 ± 2 kJ/mol
Reaction energy: -36 ± 2 kJ/mol

Reactant: N#CN1C[C@H](O)[C@]1(F)CN
Product: F.N#CN1CC(O)=C1CN
Barrier: 275 ± 3 kJ/mol
Reaction energy: 123 ± 3 kJ/mol

Reactant: N#CN1C[C@H](O)[C@]1(F)CN
Product: N=C1NC[C@@]2(F)[C@@H](O)CN12
Barrier: 292 ± 3 kJ/mol
Reaction energy: -30 ± 3 kJ/mol

Reactant: N#CN1C[C@H](O)[C@]1(F)CN
Product: C=CO.N#C/N=C(\F)CN
Barrier: 295 ± 3 kJ/mol
Reaction energy: 67 ± 3 kJ/mol

Reactant: N#CN1C[C@H](O)[C@]1(F)CN
Product: CN(C#N)C(F)(C=O)CN
Barrier: 360 ± 3 kJ/mol
Reaction energy: 2 ± 3 kJ/mol

Reactant: N#CN1C[C@H](O)[C@]1(F)CN
Product: N#CN(CC=O)C(F)CN
Barrier: 377 ± 3 kJ/mol
Reaction energy: -4 ± 3 kJ/mol

Reactant: C=NC1(F)CCN1
Product: C=NC1=NCC1.F
Barrier: 143 ± 2 kJ/mol
Reaction energy: 62 ± 2 kJ/mol

Reactant: C=NC1(F)CCN1
Product: C=NC1=CCN1.F
Barrier: 157 ± 2 kJ/mol
Reaction energy: 101 ± 2 kJ/mol

Reactant: C=NC1(F)CCN1
Product: FC1=NCCCN1
Barrier: 277 ± 9 kJ/mol
Reaction energy: -127 ± 2 kJ/mol

Reactant: C=NC1(F)CCN1
Product: CN1N2CCC12F
Barrier: 348 ± 2 kJ/mol
Reaction energy: 141 ± 2 kJ/mol

Reactant: C=CC=C.CSC=O
Product: CSC1CC=CCO1
Barrier: 142 ± 2 kJ/mol
Reaction energy: -69 ± 2 kJ/mol

Reactant: C=CC=C.CSC=O
Product: C/C=C\CC(=O)SC
Barrier: 168 ± 2 kJ/mol
Reaction energy: -114 ± 2 kJ/mol

Reactant: C=CC=C.CSC=O
Product: C=CC(C)C(=O)SC
Barrier: 190 ± 9 kJ/mol
Reaction energy: -114 ± 2 kJ/mol

Reactant: C=CC=C.CSC=O
Product: C=C=CCC(O)SC
Barrier: 211 ± 2 kJ/mol
Reaction energy: 22 ± 2 kJ/mol

Reactant: C=CC=C.CSC=O
Product: C=C=CCOCSC
Barrier: 262 ± 2 kJ/mol
Reaction energy: 74 ± 2 kJ/mol

Reactant: C[C@H](O)[C@]1(N)C[C@H]1C
Product: CC(C)C(=N)C(C)O
Barrier: 253 ± 2 kJ/mol
Reaction energy: -61 ± 2 kJ/mol

Reactant: C[C@H](O)[C@]1(N)C[C@H]1C
Product: C=C(C)[C@@H](N)[C@H](C)O
Barrier: 275 ± 3 kJ/mol
Reaction energy: -15 ± 2 kJ/mol

Reactant: C[C@H](O)[C@]1(N)C[C@H]1C
Product: C/C(O)=C(/N)C(C)C
Barrier: 282 ± 9 kJ/mol
Reaction energy: -55 ± 2 kJ/mol

Reactant: C[C@H](O)[C@]1(N)C[C@H]1C
Product: C[C@H](O)[C@]1([NH3+])[CH-][C@H]1C
Barrier: 310 ± 2 kJ/mol
Reaction energy: 300 ± 2 kJ/mol